Reactions found by calculation (gas phase, electronic energies; relative to separate molecules; products apart, ions in contact; closed-shell steps only; machine-learned potential)

CC1=C(S)[C:1](N)([CH3:2])[CH:3]=C1 → CC1=C[CH:3]([CH3:2])[C:1](N)=C1S ([1,5] shift of a group): broken C1-C2; formed C2-C3; activation energy 1.84 ± 0.03 eV, ΔE -0.23 ± 0.03 eV

CC1=[C:1](S)[C:2](N)([CH3:3])C=C1 → CC1=CC=[C:2](N)[C:1]1(S)[CH3:3] ([1,5] shift of a group): broken C2-C3; formed C1-C3; activation energy 2.05 ± 0.03 eV, ΔE -0.14 ± 0.03 eV

CC1=C(S)[C:1](C)([NH2:2])[CH:3]=C1 → CC1=C[CH:3]([NH2:2])[C:1](C)=C1S ([1,5] shift of a group): broken C1-N2; formed N2-C3; activation energy 2.09 ± 0.03 eV, ΔE 0.08 ± 0.03 eV

CC1=[C:1](S)[C:2](C)([NH2:3])C=C1 → CC1=CC=[C:2](C)[C:1]1(S)[NH2:3] ([1,5] shift of a group): broken C2-N3; formed C1-N3; activation energy 2.39 ± 0.03 eV, ΔE 0.08 ± 0.03 eV

CC1=[C:1](S)C(C)([NH2:2])[CH:3]=C1 → CC1=C[C@@H:3]2[C@](C)([C@@H:1]1S)[NH:2]2 (rearrangement): broken N2-H4; formed C1-H4, N2-C3; activation energy 3.25 ± 0.09 eV, ΔE 0.69 ± 0.03 eV

CC1=C(S)C(C)([NH2:1])[CH:2]=[CH:3]1 → CC1=C(S)[C@]2(C)[NH:1][C@@H:2]2[CH2:3]1 (rearrangement): broken N1-H4; formed N1-C2, C3-H4; activation energy 3.31 ± 0.03 eV, ΔE 0.54 ± 0.03 eV


CC#[C:1][C:2]1=[N:3][NH:4]1 → CC#[C:1][N:3]=[C:2]=[NH:4] (rearrangement): broken C1-C2, N3-N4; formed C1-N3; activation energy 1.51 ± 0.09 eV, ΔE -1.88 ± 0.02 eV

C(#C[C:2]1=N[NH:3]1)[CH3:1] → C(=C=[C:2]=N[NH2:3])=[CH2:1] (rearrangement): broken C1-H4, C2-N3; formed N3-H4; activation energy 2.72 ± 0.02 eV, ΔE -0.24 ± 0.02 eV

C(#C[CH3:1])C1=[N:2]N1 → C(=C=[CH2:1])=C1N[NH:2]1 ([1,5] hydrogen shift): broken C1-H3; formed N2-H3; activation energy 3.11 ± 0.02 eV, ΔE 0.51 ± 0.02 eV


FC1C=CNC2=C1[O:1][CH2:2]2 → FC1C=CNC(=[CH2:2])C1=[O:1] (ring opening): broken O1-C2; activation energy 1.16 ± 0.03 eV, ΔE -1.35 ± 0.03 eV

FC1[CH:1]=[CH:2][NH:3]C2=[C:4]1OC2 → F[C@@H]1[C@@H:1]2[CH2:2][N:3]=C3CO[C@@:4]312 (rearrangement): broken N3-H5; formed C1-C4, C2-H5; activation energy 2.58 ± 0.03 eV, ΔE 1.06 ± 0.03 eV

F[CH:1]1C=CN[C:2]2=[C:3]1[O:4]C2 → F[C:1]1=[CH:3][C:2]2(C[O:4]2)NC=C1 (rearrangement): broken C1-H5, C3-O4; formed C2-O4, C3-H5; activation energy 3.75 ± 0.03 eV, ΔE -0.72 ± 0.03 eV

FC1[CH:1]=[CH:2]NC2=[C:3]1O[CH2:4]2 → F[C@@H]1[C@H:1]2[CH2:2]NC3=[CH:4]O[C@:3]312 (rearrangement): broken C4-H5; formed C1-C3, C2-H5; activation energy 3.92 ± 0.03 eV, ΔE 1.85 ± 0.03 eV


C=C(SC)[C:1](C)([CH3:2])[F:3] → C=C(SC)[C:1](C)=[CH2:2].[FH:3] (loss of hydrogen fluoride): broken C1-F3, C2-H4; formed F3-H4; activation energy 2.50 ± 0.02 eV, ΔE 0.58 ± 0.02 eV

CSC(=[CH2:1])[C:2](C)(C)[F:3] → CSC([CH2:1][F:3])=[C:2](C)C ([1,3] shift of a group): broken C2-F3; formed C1-F3; activation energy 2.88 ± 0.02 eV, ΔE 0.22 ± 0.02 eV

C=[C:1](C(C)(C)F)[S:2][CH3:3] → C=[CH:1]C(C)(C)F.[S:2]=[CH2:3] (fragmentation): broken C1-S2, C3-H4; formed C1-H4; activation energy 3.41 ± 0.09 eV, ΔE 1.20 ± 0.02 eV

CC(C)(F)[C:2](=[CH2:1])[S:3]C → CC(C)(F)[C:2]#[CH:1].C[SH:3] (loss of methanethiol): broken C1-H4, C2-S3; formed S3-H4; activation energy 3.68 ± 0.02 eV, ΔE 1.67 ± 0.02 eV

C=[C:1](SC)[C:2](C)(F)[CH3:3] → C=[C:1](SC)[CH2:3][CH:2](C)F (rearrangement): broken C1-C2, C3-H4; formed C1-C3, C2-H4; activation energy 5.83 ± 0.03 eV, ΔE 0.03 ± 0.02 eV


C[C@@H]1C(=O)[C@H:3]([Cl:4])[O:2][CH2:1]1 → CC(C(=O)[CH:3]=[O:2])[CH2:1][Cl:4] (rearrangement): broken C1-O2, C3-Cl4; formed C1-Cl4; activation energy 2.54 ± 0.02 eV, ΔE 0.19 ± 0.03 eV

C[C@@H:1]1C(=O)[C@H](Cl)[O:3][CH2:2]1 → C[C:1](C(=O)C(Cl)[OH:3])=[CH2:2] (rearrangement): broken C1-H4, C2-O3; formed O3-H4; activation energy 3.31 ± 0.02 eV, ΔE 0.19 ± 0.03 eV

C[C@H:1]1CO[C@@H](Cl)C1=[O:2] → C[C:1]1=C([OH:2])C(Cl)OC1 ([1,3] hydrogen shift): broken C1-H3; formed O2-H3; activation energy 3.42 ± 0.03 eV, ΔE 0.30 ± 0.02 eV

C[C@H]1CO[C@@H:1](Cl)C1=[O:2] → CC1CO[C:1](Cl)=C1[OH:2] ([1,3] hydrogen shift): broken C1-H3; formed O2-H3; activation energy 3.66 ± 0.02 eV, ΔE 0.66 ± 0.02 eV


N[C@@H:1]1C[C@H:2]1[CH2:3][Br:4] → [Br-:4].[NH2+]=[CH:1]C[CH:2]=[CH2:3] (loss of bromide): broken C1-C2, C3-Br4; activation energy 2.45 ± 0.09 eV, ΔE 0.08 ± 0.02 eV

N[C@@H]1[CH2:1][C@H:2]1[CH2:3][Br:4] → N[C@@H]1[CH2:1][CH2:3][C@H:2]1[Br:4] (rearrangement): broken C1-C2, C3-Br4; formed C1-C3, C2-Br4; activation energy 2.52 ± 0.02 eV, ΔE -0.21 ± 0.02 eV

BrC[C@H]1[C@H]([NH2:1])[CH2:2]1 → BrC[C@H]1[C@H]([NH3+:1])[CH-:2]1 ([1,3] hydrogen shift): broken C2-H3; formed N1-H3; activation energy 3.27 ± 0.02 eV, ΔE 2.98 ± 0.02 eV

BrC[C@H]1[C@H:2]([NH2:1])[CH2:3]1 → BrCC([CH:2]=[NH:1])[CH3:3] (rearrangement): broken N1-H4, C2-C3; formed C3-H4; activation energy 3.82 ± 0.02 eV, ΔE -0.49 ± 0.02 eV


CC=[C:1]=C(O)[SH:2].OC1O/[C:3]1=[CH:4]/Cl → C/C=[C:1](\C(O)=[S:2])[C@@H:4](Cl)[C@H:3]1O[C@H]1O (addition): broken S2-H5; formed C1-C4, H5-C3; activation energy 0.94 ± 0.04 eV, ΔE -2.82 ± 0.04 eV

CC=[C:1]=C(S)[OH:2].OC1O/[C:3]1=[CH:4]/Cl → C/C=[C:1](\C(S)=[O:2])[C@H:4](Cl)[C@@H:3]1O[C@H]1O (addition): broken O2-H5; formed C1-C4, H5-C3; activation energy 1.09 ± 0.04 eV, ΔE -2.83 ± 0.04 eV


C=[C:1]=C[CH2:2][O:3]C(N(C)OC)=[O:4] → C=[C:1](C=[CH2:2])[O:4]C(N(C)OC)=[O:3] ([3,3] sigmatropic shift): broken C2-O3; formed C1-O4; activation energy 1.73 ± 0.03 eV, ΔE -0.58 ± 0.03 eV

C=C=CCOC(=[O:1])[N:2](C)[O:3][CH3:4] → C=C=CCO/C([OH:1])=[N:2]\C.[O:3]=[CH2:4] (loss of formaldehyde): broken N2-O3, C4-H5; formed O1-H5; activation energy 2.31 ± 0.03 eV, ΔE -0.19 ± 0.03 eV

C=C=CCOC(=[O:1])[N:2](C)[O:3][CH3:4] → C=C=CCO/C([OH:1])=[N:2]/C.[O:3]=[CH2:4] (loss of formaldehyde): broken N2-O3, C4-H5; formed O1-H5; activation energy 2.50 ± 0.03 eV, ΔE -0.18 ± 0.03 eV

CON(C)[C:3](OC[CH:2]=C=[CH2:1])=[O:4] → CON(C)[C@@H:3]1OC[C@@H:2](C#[CH:1])[O:4]1 (rearrangement): broken C1-H5; formed C2-O4, C3-H5; activation energy 3.35 ± 0.03 eV, ΔE 1.01 ± 0.03 eV

C=C=[CH:1][CH2:2][O:3]C(=O)N(C)OC → C=C=[C:1]=[CH2:2].CON(C)C(=O)[OH:3] (fragmentation): broken C1-H4, C2-O3; formed O3-H4; activation energy 3.44 ± 0.03 eV, ΔE 0.97 ± 0.04 eV